Calculated reactions, lowest barriers found (gas phase, no zero-point energy; reactants and products apart)

reaction, barrier, reaction energy (kcal/mol)
C=CC(=C)C(C)(O)O>>C=CC(=C)C(C)=O.O,43.3 ± 0.3,6.6 ± 0.3
C=CC(=C)C(C)(O)O>>CC(O)(O)C1=CCC1,43.9 ± 0.3,8.0 ± 0.3
C=CC(=C)C(C)(O)O>>C=C=CC.CC(=O)O,55.6 ± 0.3,9.9 ± 0.3
C=CC(=C)C(C)(O)O>>C=C[C@]1(C)O[C@@]1(C)O,64.2 ± 0.3,9.6 ± 0.3
C=CC(=C)C(C)(O)O>>C=CC(=C)C(=C)O.O,71.3 ± 0.3,18.2 ± 0.3
C=CC(=C)C(C)(O)O>>C=CC1(C)CC1(O)O,77.5 ± 2.0,11.4 ± 0.3
C=CC(=C)C(C)(O)O>>C.C=CC(=C)C(=O)O,81.0 ± 0.3,-4.2 ± 0.3
CCC(C)(Cl)/C=N/NC>>CC/C(C)=C\N=N\C.Cl,35.3 ± 0.6,17.4 ± 0.6
CCC(C)(Cl)/C=N/NC>>CCC(C)(Cl)C#N.CN,60.1 ± 0.6,-10.3 ± 0.6
CCC(C)(Cl)/C=N/NC>>CCC(/C=N/NC)CCl,64.5 ± 0.7,3.6 ± 0.6
C=CC1=C(C)C(=C)C1O>>C=C=C(C)/C(C=C)=C/O,35.9 ± 0.4,10.1 ± 0.4
C=CC1=C(C)C(=C)C1O>>C=C(C=O)C(C)=C=CC,49.0 ± 0.4,-0.2 ± 0.4
C=CC1=C(C)C(=C)C1O>>CC1=C2CCC=C1C2O,76.8 ± 0.4,74.9 ± 0.5
C=CC1=C(C)C(=C)C1O>>C=C/C=C(\C)C(=C)C=O,77.6 ± 0.4,-13.3 ± 0.4
C=CC1=C(C)C(=C)C1O>>C=C/C(C)=C(/C=C)C=O,81.3 ± 0.4,-9.7 ± 0.4
C=CC1=C(C)C(=C)C1O>>C=CC1=C(O)C(C)=C1C,87.9 ± 0.4,27.4 ± 0.4
CCC([SiH3])CCN>>CCC1CCN[SiH2]1.[H][H],45.6 ± 0.5,-2.2 ± 0.5
CCC([SiH3])CCN>>C=CC([SiH3])CC.N,70.6 ± 0.6,12.2 ± 0.5
CCC([SiH3])CCN>>CCC(CC)[SiH2]N,78.1 ± 0.5,-29.3 ± 0.5
CCC([SiH3])CCN>>CC.NC/C=C/[SiH3],88.1 ± 2.1,18.6 ± 0.5
CC(C)(/C=C/CO)C(N)O>>CC(C)(C=O)/C=C/CO.N,41.3 ± 0.7,11.1 ± 0.7
CC(C)(/C=C/CO)C(N)O>>CC(C)(C=N)/C=C/CO.O,58.7 ± 0.7,13.9 ± 0.7
C=COC[Si-]=[OH+].N[Si@H]1[C@H]2C[C@H]21>>N[Si@H]1[C@H]2C[C@H]2[C@@H]2C[Si-](O)C[O+]21,16.4 ± 0.8,-55.5 ± 0.8